Easiest computed reactions found for N#COc1ccccc1, by partner (gas phase, no zero-point energy; reactants and products apart; closed-shell steps only; ±0.9 kcal/mol)

| partner | products | barrier (kcal/mol) | reaction energy (kcal/mol) |
|---|---|---|---|
| hydroxyborane | C#N.OBOc1ccccc1 | 37.4 | -52.5 |
| N,N-dimethylvinylamine | CN(C)[C@H]1C[C@@]2(OC#N)C=C[C@@H]1C=C2 | 34.6 | 4.7 |
| boron trifluoride | FB(F)Oc1ccccc1.N#CF | 61.4 | 18.4 |
| dimethylborane | CB(C)C1(OC#N)C=CC=CC1 | 28.2 | -0.3 |
| ethanol | CCOC(=N)Oc1ccccc1 | 46.6 | -25.6 |
| 1-methoxybutadiene | CO[C@H]1C=CC[C@@]2(OC#N)C=CC=C[C@@H]12 | 37.5 | -8.2 |